Lowest calculated barriers found (gas phase, no zero-point energy; products apart; closed-shell steps only; machine-learned potential)

From C=C=C1[C@H](C)C(S)=C(F)[C@H]1S

| product | barrier (kJ/mol) | reaction energy (kJ/mol) | kind |
|---|---|---|---|
| C=C=CC(C)/C(S)=C(/F)C=S | 226 ± 9 | +64 ± 3 |  |
| C=C=C1[C@H](C)C(=[SH+])[C@H](F)[C@H]1[S-] | 233 ± 9 | +195 ± 9 | [1,3] hydrogen shift |
| C=C=C(CC)C(S)C(F)=C=S | 314 ± 3 | +127 ± 3 |  |

* * *

From CC1=N[C@H]1O[C@@]1(Br)OC=C1F

| product | barrier (kJ/mol) | reaction energy (kJ/mol) | kind |
|---|---|---|---|
| CC1=NC1O/C(Br)=C(\F)C=O | 99 ± 3 | -98 ± 3 | ring opening |
| CC1=NC1O/C(Br)=C(/F)C=O | 101 ± 3 | -104 ± 3 | ring opening |

* * *

From COC1(C)CC=CC1

| product | barrier (kJ/mol) | reaction energy (kJ/mol) | kind |
|---|---|---|---|
| CC1=CC=CC1.CO | 269 ± 1 | +51 ± 1 | loss of methanol |
| C=C1CC=CC1.CO | 281 ± 2 | +79 ± 1 | loss of methanol |
| COC1(C)C=CC=C1.[H][H] | 300 ± 1 | +148 ± 1 | loss of hydrogen |

* * *

From CSC1COCCC1=O

| product | barrier (kJ/mol) | reaction energy (kJ/mol) | kind |
|---|---|---|---|
| C=S.OC1=CCOCC1 | 220 ± 3 | +154 ± 3 |  |
| C=C(SC)C(=O)CCO | 278 ± 3 | +40 ± 3 |  |
| CSC1=C(O)CCOC1 | 295 ± 3 | +18 ± 3 | [1,3] hydrogen shift |
| CSC1COCC=C1O | 307 ± 3 | +37 ± 3 | [1,3] hydrogen shift |
| CS/C=C/OCCC=O | 333 ± 3 | +99 ± 3 |  |
| C=COCC(C=O)SC | 336 ± 3 | +99 ± 3 |  |
| CS.O=C1C=COCC1 | 392 ± 3 | +60 ± 3 | loss of methanethiol |

* * *

From C/C(N)=C(\C)CC(C)CO

| product | barrier (kJ/mol) | reaction energy (kJ/mol) | kind |
|---|---|---|---|
| CC(=N)[C@H](C)C[C@@H](C)CO | 300 ± 3 | -10 ± 3 | [1,3] hydrogen shift |
| C=C([NH3+])[C-](C)CC(C)CO | 314 ± 3 | +235 ± 3 | [1,3] hydrogen shift |
| C=O.CCC/C(C)=C(/C)N | 384 ± 3 | +82 ± 3 | loss of formaldehyde |
| C[C@H]1C[C@](C)([C@H](C)N)[C@H]1O | 444 ± 3 | +21 ± 3 |  |

* * *

From CC/C(CF)=C(/C)OCO

| product | barrier (kJ/mol) | reaction energy (kJ/mol) | kind |
|---|---|---|---|
| C=O.CCC(CF)C(C)=O | 127 ± 3 | -1 ± 3 | loss of formaldehyde |
| C=O.CC/C(CF)=C(/C)O | 189 ± 3 | +44 ± 3 | loss of formaldehyde |
| CCC(CO)(CF)C(C)=O | 265 ± 3 | -84 ± 3 | [1,3] shift of a group |
| C=C=C(CC)CF.OCO | 327 ± 3 | +108 ± 3 |  |
| C/C=C(/CC)CF.O=CO | 349 ± 3 | -44 ± 3 | loss of formic acid |

* * *

From CCC1=C(Cl)CCN1

| product | barrier (kJ/mol) | reaction energy (kJ/mol) | kind |
|---|---|---|---|
| C=[NH+][C-](CC)C(=C)Cl | 301 ± 9 | +152 ± 2 | ring opening |
| C/C=C1/[NH2+]CC[C-]1Cl | 322 ± 2 | +245 ± 2 | [1,3] hydrogen shift |
| CCC1(Cl)C=CCN1 | 356 ± 9 | -10 ± 2 |  |
| CCC1=C(Cl)CC=N1.[H][H] | 419 ± 2 | +110 ± 2 | loss of hydrogen |

* * *

From C/C(=C\N)C(C)(C)S

| product | barrier (kJ/mol) | reaction energy (kJ/mol) | kind |
|---|---|---|---|
| CC(C)=C(C)C(N)S | 155 ± 2 | +17 ± 2 | [1,3] shift of a group |
| CC(C)=C(C)C=N.S | 195 ± 3 | +69 ± 2 | loss of hydrogen sulfide |
| C=C(C)/C(C)=C/N.S | 213 ± 3 | +70 ± 2 | loss of hydrogen sulfide |
| CC1(C)SC1(C)CN | 238 ± 2 | -3 ± 2 |  |
| C=C(C=N)C(C)(C)S.[H][H] | 282 ± 2 | +138 ± 2 | loss of hydrogen |

* * *

From N#C[C@]12C[C@H]1C[C@@H]2F

| product | barrier (kJ/mol) | reaction energy (kJ/mol) | kind |
|---|---|---|---|
| C=CC/C(C#N)=C/F | 250 ± 9 | -33 ± 2 |  |
| CC1CC(F)=C1C#N | 309 ± 9 | -35 ± 2 |  |
| N=C=C1CC=CC1F | 309 ± 2 | -13 ± 2 |  |
| CC1=C(C#N)C(F)C1 | 427 ± 9 | -43 ± 2 |  |

* * *

From C[C@H]1CCN(O)[C@@H]1S

| product | barrier (kJ/mol) | reaction energy (kJ/mol) | kind |
|---|---|---|---|
| CC1CC[NH+](O)C1[S-] | 123 ± 2 | +57 ± 2 | [1,3] hydrogen shift |
| CC1CCN=C1S.O | 238 ± 2 | -126 ± 2 | loss of water |
| C[C@H]1CC=N[C@@H]1S.O | 261 ± 2 | -104 ± 2 | loss of water |

* * *

From C=NSC(=O)[C@H]1C[C@H]1O

| product | barrier (kJ/mol) | reaction energy (kJ/mol) | kind |
|---|---|---|---|
| C=NS/C(O)=C/CC=O | 61 ± 3 | -4 ± 3 |  |

* * *

From C/C(O)=C\F

| product | barrier (kJ/mol) | reaction energy (kJ/mol) | kind |
|---|---|---|---|
| CC(=O)CF | 238 ± 1 | -53 ± 2 | [1,3] hydrogen shift |
| C=C=CF.O | 357 ± 2 | +130 ± 2 | loss of water |
| C.O=C=CF | 393 ± 2 | +116 ± 2 | loss of methane |
| F.OC1=CC1 | 413 ± 2 | +190 ± 2 | loss of hydrogen fluoride |
| C/C(F)=C\O | 440 ± 1 | 0 ± 1 |  |